Computed reactions, easiest found (gas phase, no zero-point energy; reactants and products apart; closed-shell steps only)

{"reactant": "C=CC1(Cl)CC1.OCOCS", "reactions_ev": [{"product": "CC(SCOCO)C1(Cl)CC1", "reaction_energy": -0.97, "barrier": 2.02, "error": 0.09, "type": "addition"}, {"product": "OCOCSCCC1(Cl)CC1", "reaction_energy": -0.95, "barrier": 2.33, "error": 0.03, "type": "addition"}]}

* * *

{"reactant": "C=CN(C)C.CP(C)[SiH2]Cl", "reactions_ev": [{"product": "CN(C)C(Cl)C[SiH2]P(C)C", "reaction_energy": 0.16, "barrier": 0.83, "error": 0.03}, {"product": "CN(C)CC[SiH](Cl)P(C)C", "reaction_energy": -1.31, "barrier": 1.51, "error": 0.03, "type": "addition"}]}

* * *

{"reactant": "C=C1NC1(F)F.ClC[C@H]1[C@H]2C[C@@H]12", "reactions_ev": [{"product": "CC1=NC1(F)F.ClC[C@H]1[C@H]2C[C@@H]12", "reaction_energy": -0.56, "barrier": 1.82, "error": 0.04, "type": "hydrogen shift, carried by another molecule"}, {"product": "C=C1N=C1F.ClC[C@H]1[C@H]2C[C@@H]12.F", "reaction_energy": 1.02, "barrier": 2.0, "error": 0.04, "type": "loss of hydrogen fluoride"}]}

* * *

{"reactant": "Br.Cl[SiH2]Cc1ccccc1", "reactions_ev": [{"product": "Cl[SiH](Br)Cc1ccccc1.[H][H]", "reaction_energy": -0.87, "barrier": 1.3, "error": 0.03}, {"product": "Cl[SiH2]CC1(Br)C=CC=CC1", "reaction_energy": 0.62, "barrier": 1.47, "error": 0.03, "type": "addition"}, {"product": "Cl[SiH2]CC1=CC=CC(Br)C1", "reaction_energy": 0.51, "barrier": 1.75, "error": 0.03, "type": "addition"}, {"product": "Cl[SiH2]CC1=CC=CCC1Br", "reaction_energy": 0.48, "barrier": 1.8, "error": 0.03, "type": "addition"}, {"product": "Cl[SiH2]C[C@H]1C=C[C@H](Br)C=C1", "reaction_energy": 0.72, "barrier": 1.82, "error": 0.03, "type": "addition"}, {"product": "Cl[SiH2]C[C@@H]1C=CC=C[C@H]1Br", "reaction_energy": 0.66, "barrier": 2.01, "error": 0.03, "type": "addition"}]}

* * *

{"reactant": "CC(=O)O.CS(=O)[SiH2]Cl", "reactions_ev": [{"product": "CS(=O)[SiH2]OC(C)(O)Cl", "reaction_energy": 0.3, "barrier": 0.87, "error": 0.03}]}

* * *

{"reactant": "C#C[SiH2]Cl.C1=CCC=C1", "reactions_ev": [{"product": "Cl[SiH2]C1=C[C@@H]2C=C[C@H]1C2", "reaction_energy": -1.28, "barrier": 0.75, "error": 0.03, "type": "[4+2] cycloaddition"}, {"product": "C#C[Si@@H](Cl)[C@@H]1C=CCC1", "reaction_energy": -1.25, "barrier": 1.16, "error": 0.03, "type": "addition"}, {"product": "C=C([SiH2]Cl)C1C=CC=C1", "reaction_energy": -1.34, "barrier": 1.34, "error": 0.03, "type": "addition"}, {"product": "Cl[SiH2]/C=C/C1C=CC=C1", "reaction_energy": -1.34, "barrier": 1.45, "error": 0.03, "type": "addition"}]}

* * *

{"reactant": "C=C=C(CCO)O/C(Br)=C/C", "reactions_ev": [{"product": "CC(CC#CCCO)C(=O)Br", "reaction_energy": -1.39, "barrier": 0.99, "error": 0.03, "type": "[3,3] sigmatropic shift"}, {"product": "C#C[C@@]1(CCO)O[C@@]1(Br)CC", "reaction_energy": 0.0, "barrier": 2.29, "error": 0.03}, {"product": "C=CC(=O)CCO.CC#CBr", "reaction_energy": 0.22, "barrier": 2.72, "error": 0.03}, {"product": "C=C=C(C=C)O/C(Br)=C/C.O", "reaction_energy": 0.4, "barrier": 2.9, "error": 0.03, "type": "loss of water"}, {"product": "C=C=C1CCO[C@@H](C)[C@H](Br)O1", "reaction_energy": -0.39, "barrier": 3.29, "error": 0.03}]}

* * *

{"reactant": "CC[C@@H](CN)[C@@H](O)C#N", "reactions_ev": [{"product": "CC[C@H]1CNC(=N)[C@@H]1O", "reaction_energy": -0.43, "barrier": 2.68, "error": 0.03}, {"product": "CC/C(=C/C#N)CN.O", "reaction_energy": 0.32, "barrier": 3.24, "error": 0.03, "type": "loss of water"}, {"product": "CCC(C=O)CN.[C-]#[NH+]", "reaction_energy": 1.47, "barrier": 3.7, "error": 0.03}, {"product": "CC[C@]1(CN)C(=N)[C@@H]1O", "reaction_energy": 1.7, "barrier": 5.12, "error": 0.03}]}

* * *

{"reactant": "C=CC[SiH2]Cl.CBC", "reactions_ev": [{"product": "CB(C)CCC[SiH2]Cl", "reaction_energy": -1.4, "barrier": 0.2, "error": 0.02, "type": "addition"}, {"product": "CBC(CC)C[SiH2]Cl", "reaction_energy": -0.87, "barrier": 1.11, "error": 0.02}, {"product": "C=C(C[SiH2]Cl)B(C)C.[H][H]", "reaction_energy": -0.04, "barrier": 1.13, "error": 0.02}, {"product": "C.C=C(BC)C[SiH2]Cl", "reaction_energy": -0.26, "barrier": 1.39, "error": 0.02}, {"product": "C.CB/C=C\\C[SiH2]Cl", "reaction_energy": -0.29, "barrier": 1.39, "error": 0.02}, {"product": "C=CC([SiH2]Cl)B(C)C.[H][H]", "reaction_energy": -0.07, "barrier": 1.41, "error": 0.02}, {"product": "C=CC[SiH](Cl)CBC.[H][H]", "reaction_energy": -0.08, "barrier": 2.86, "error": 0.02}]}

* * *

{"reactant": "Br.Cl[SiH2]c1ccncc1", "reactions_ev": [{"product": "Cl[SiH](Br)c1ccncc1.[H][H]", "reaction_energy": -0.84, "barrier": 1.4, "error": 0.03}, {"product": "Cl[SiH2]C1(Br)C=CN=CC1", "reaction_energy": 0.44, "barrier": 1.57, "error": 0.03, "type": "addition"}, {"product": "Cl[SiH2]C1=CC=NC(Br)C1", "reaction_energy": 0.42, "barrier": 1.96, "error": 0.03, "type": "addition"}, {"product": "Cl[SiH2]C1=CC=NCC1Br", "reaction_energy": 0.43, "barrier": 2.07, "error": 0.03, "type": "addition"}, {"product": "Cl[SiH2]C1=CCN(Br)C=C1", "reaction_energy": 1.46, "barrier": 2.57, "error": 0.1, "type": "addition"}]}

* * *

{"reactant": "CP(C)C.O=C(O)C[SiH2]Cl", "reactions_ev": [{"product": "CP(C)CC(O)(O)C[SiH2]Cl", "reaction_energy": -0.02, "barrier": 3.44, "error": 0.03, "type": "addition"}, {"product": "CP(C)CC(=O)C[SiH2]Cl.O", "reaction_energy": 0.32, "barrier": 3.49, "error": 0.03}, {"product": "CP(C)OC(C)(O)C[SiH2]Cl", "reaction_energy": -0.33, "barrier": 4.01, "error": 0.03}]}

* * *

{"reactant": "CC1(Cl)OP1.O=C1CCPO1", "reactions_ev": [{"product": "C[C@@]1(Cl)OP1O[C@H]1CCPO1", "reaction_energy": -0.94, "barrier": 1.69, "error": 0.03, "type": "addition"}, {"product": "CC1(Cl)OP1OPCCC=O", "reaction_energy": -0.67, "barrier": 1.93, "error": 0.03}]}